Loss of water, calculated (gas phase, electronic energies; products apart; closed-shell steps only)

(reaction energy, barrier; kcal/mol)
- CON(C)C(=O)CN(C)O → C/N=C\C(=O)N(C)OC.O: -17.4 ± 0.7, 66.2 ± 0.7
- C=C(O)/C(C)=C/CCO → C=C/C=C(\C)C(=C)O.O: 6.8 ± 0.4, 66.7 ± 0.4
- CC[C@H](C)[C@H](Cl)CO → C=C(Cl)C(C)CC.O: 10.8 ± 0.6, 72.7 ± 0.6
- C=C[C@]1(O)N=CCOC[C@@H]1O → C=CC1(O)C=COCC=N1.O: 13.7 ± 0.8, 80.8 ± 0.8
- CC(O)(CCl)PCF → C=C(CCl)PCF.O: 14.9 ± 0.6, 73.6 ± 0.6
- C=C(O)CC(CC)CN → C#CCC(CC)CN.O: 31.6 ± 0.6, 86.4 ± 0.6
- C#CSCC(C)O → C#CSCC=C.O: 17.1 ± 0.5, 72.8 ± 0.5
- OC1(Cl)CC1 → ClC1=CC1.O: 41.0 ± 0.3, 87.5 ± 0.4
- C=C(CCCO)OC=O → C=CCC(=C)OC=O.O: 12.2 ± 0.4, 71.9 ± 0.4
- CN/C(N)=C/CO → C=CC(=N)NC.O: 3.9 ± 0.5, 32.5 ± 0.5
- CNCCSC(O)(O)C(=O)O → CNCCSC(=O)C(=O)O.O: 1.9 ± 0.8, 44.9 ± 0.8
- CC(C)(C)C1CN1O → CC(C)(C)C1C=N1.O: -10.6 ± 0.6, 71.2 ± 0.6
- CN(O)C#CCC[SiH3] → CN=C=C=CC[SiH3].O: -24.9 ± 0.6, 61.4 ± 0.6
- C/N=C1/CCC(O)C1=S → C/N=C1/CC=CC1=S.O: 7.8 ± 0.6, 72.5 ± 0.6
- C=NC(=C)C(O)CN → C=NC(=C)/C=C/N.O: 6.5 ± 0.6, 78.7 ± 0.6